Computed reactions, easiest found (electronic energies, gas phase; products apart, ions in contact; closed-shell steps only; machine-learned potential)

From CCN(O)C(C)NCl

| product | barrier (kcal/mol) | reaction energy (kcal/mol) |
|---|---|---|
| CCN(O)/C=[NH+]\C.[Cl-] | 49.6 ± 0.6 | -27.0 ± 0.6 |
| C/C=N/C(C)NCl.O | 62.4 ± 0.6 | -25.9 ± 0.6 |

From CC/C(=N/OCF)C(=O)C=N

| product | barrier (kcal/mol) | reaction energy (kcal/mol) |
|---|---|---|
| C#N.CCC(=C=O)NOCF | 52.6 ± 0.8 | 30.2 ± 0.8 |
| C/C=C(/NOCF)C(=O)C=N | 66.5 ± 0.8 | 10.5 ± 0.8 |
| CC/C(N=O)=C(\C=N)OCF | 77.7 ± 0.8 | 22.5 ± 0.8 |
| CCC1(NOCF)N=CC1=O | 86.4 ± 0.8 | 16.5 ± 0.8 |

From CC(C)(F)/N=N/C1CO1

| product | barrier (kcal/mol) | reaction energy (kcal/mol) |
|---|---|---|
| CC(C)(F)N/N=C\C=O | 43.6 ± 0.6 | -29.1 ± 0.6 |
| CC(C)(F)N1COC=N1 | 50.8 ± 0.6 | -29.5 ± 0.6 |
| C=C(C)/N=N/C1CO1.F | 63.8 ± 0.6 | 15.7 ± 0.6 |
| CC(=O)/N=N/C(C)(C)F | 63.9 ± 2.2 | -29.0 ± 0.6 |
| CC(C)(F)N/N=C1\CO1 | 68.9 ± 0.7 | 4.8 ± 0.6 |

From C=C(Cl)C#CC1(N)OC1(C)C

| product | barrier (kcal/mol) | reaction energy (kcal/mol) |
|---|---|---|
| C=C(Cl)C#CC(=N)C(C)(C)O | 29.7 ± 0.8 | -15.8 ± 0.8 |
| C=C(Cl)C=C=C(N)OC(=C)C | 48.9 ± 0.8 | -2.0 ± 0.8 |
| CC1(C)OCC(Cl)=C=C=C1N | 59.1 ± 0.8 | 14.8 ± 0.8 |
| C=C(Cl)C#CC(N)(O)C(=C)C | 59.6 ± 0.8 | -4.7 ± 0.8 |
| C#CC(=C)Cl.CC1(C)OC1=N | 77.4 ± 0.8 | 24.3 ± 0.8 |
| CC1(C)CC(Cl)=C=C=C(N)O1 | 79.1 ± 2.1 | 7.4 ± 0.8 |

From CS[C@H](CP)[C@@H](C=N)C[SiH3]

| product | barrier (kcal/mol) | reaction energy (kcal/mol) |
|---|---|---|
| CS[C@H](CP)[C@H]1C=N[SiH2]C1.[H][H] | 49.3 ± 0.7 | 1.1 ± 0.7 |
| CS[C@@H]1CP[C@@H](N)[C@H]1C[SiH3] | 72.7 ± 0.7 | -16.6 ± 0.7 |
| C#N.CSC(CP)CC[SiH3] | 103.7 ± 0.8 | 8.1 ± 0.7 |

From CNC1=NCCC1=O

| product | barrier (kcal/mol) | reaction energy (kcal/mol) |
|---|---|---|
| C/N=C1/NCCC1=O | 58.4 ± 0.6 | 9.7 ± 0.6 |
| CNC1=NCC=C1O | 78.1 ± 0.6 | 9.8 ± 0.6 |
| CN/C=N/CC=C=O | 80.3 ± 0.6 | 28.8 ± 0.6 |
| CN=C=NCC[C]O | 93.9 ± 0.6 | 79.0 ± 0.6 |
| CNC1=C(O)CC=N1 | 97.7 ± 0.6 | 21.1 ± 0.6 |

From CCC1CC(O)=CS1

| product | barrier (kcal/mol) | reaction energy (kcal/mol) |
|---|---|---|
| CC[C@H]1C[C@@]1(O)C=S | 61.3 ± 2.1 | 22.6 ± 0.6 |
| CCC1CC(=O)CS1 | 62.2 ± 0.6 | -10.9 ± 0.6 |
| C/C=C\CC(O)C=S | 73.5 ± 2.1 | 20.2 ± 0.6 |
| CCC/C=C(/O)C=S | 74.4 ± 0.6 | 10.0 ± 0.6 |
| CCC(C)SC=C=O | 87.5 ± 0.6 | 10.6 ± 0.6 |

From CC[C+]1CCCC1

| product | barrier (kcal/mol) | reaction energy (kcal/mol) |
|---|---|---|
| CCC1C[CH+]CC1 | 32.3 ± 0.3 | 15.6 ± 0.3 |
| C.[CH2+]C1=CCCC1 | 79.6 ± 0.3 | 22.9 ± 0.3 |